Isomers by computed energy, kcal/mol (gas phase, no zero-point energy; best shapes found; ±0.7 kcal/mol)

isomer,energy
C/N=C1/CCC(C)(F)C1=O,0
CCC1=NCO/C1=C(\C)F,5
C=C(F)C(=O)/C(=C/C)NC,19
C=C(F)C(=O)/C(CC)=N\C,20
C=N/C(CC)=C(\O)C(=C)F,21